Lowest calculated barriers found (gas phase, no zero-point energy; products apart; closed-shell steps only; machine-learned potential, ±0.6 kcal/mol)

**CCONCC(O)Br**

| product | barrier (kcal/mol) | reaction energy (kcal/mol) | kind |
|---|---|---|---|
| Br.CCONCC=O | 37.5 | 17.5 | loss of hydrogen bromide |
| Br.CCON/C=C/O | 47.9 | 26.5 | loss of hydrogen bromide |
| CCO.N=CC(O)Br | 60.7 | -18.1 | loss of ethanol |
| C=C.ONCC(O)Br | 71.2 | 21.8 | loss of ethylene |


**[BH2-]=C1SC(=C)C2=[N+]1CC2**

| product | barrier (kcal/mol) | reaction energy (kcal/mol) | kind |
|---|---|---|---|
| BC1=NC2(CC2)C(=C)S1 | 32.6 | -11.2 | [1,2] shift of a group |
| C=C1C2=CCN2C2[BH2-][S+]12 | 63.0 | 8.4 |  |


**C/C=C(\C)C(=S)SC**

| product | barrier (kcal/mol) | reaction energy (kcal/mol) | kind |
|---|---|---|---|
| C=C/C(C)=C(\S)SC | 56.7 | 11.0 | [1,5] hydrogen shift |
| C=S.CCC(C)=C=S | 60.3 | 41.0 |  |
| C/C=C(\C)C=S.C=S | 106.3 | 34.1 |  |


**CC(=O)[C@]1(Br)N[C@H]1C**

| product | barrier (kcal/mol) | reaction energy (kcal/mol) | kind |
|---|---|---|---|
| C/C=[NH+]\C(Br)=C(\C)[O-] | 40.0 | 10.0 | ring opening |
| Br.CC(=O)C1=NC1C | 45.9 | 29.3 | loss of hydrogen bromide |
| C/C=N\C(Br)=C(\C)O | 51.2 | -1.1 |  |
| C/C=N/C(Br)=C(/C)O | 51.3 | -7.6 |  |
| C/C=N/C(Br)C(C)=O | 78.1 | -9.5 |  |